Calculated reactions (gas phase, electronic energies; ±0.8 kcal/mol)

CO/C(C[NH2:1])=C1\NCC[B:2]1C → COC1=C2NCC[B-:2]2(C)[NH2+:1]C1 (ring closure (ring of 5)): formed N1–B2; barrier 9.1 kcal/mol   energy change -5.5 kcal/mol